Calculated start, saddle point and product (gas phase, electronic energies; from a machine-learned potential, ±0.7 kcal/mol)

C=CC(C)/C(S)=C(\C)OC → CO[C@@]1(C)C(=S)[C@H](C)[C@H]1C

24
reactant, positions in Å
C 1.57 -1.42 -2.72
C 1.13 -1.22 -1.48
C -0.26 -0.77 -1.14
C -1.04 -1.84 -0.36
C -0.25 0.59 -0.47
S -0.73 2.00 -1.43
C 0.15 0.85 0.78
C 0.66 -0.11 1.81
O 0.16 2.18 1.16
C -0.69 2.49 2.25
H 0.93 -1.26 -3.58
H 2.58 -1.74 -2.92
H 1.81 -1.38 -0.65
H -0.78 -0.65 -2.09
H -2.03 -1.48 -0.12
H -0.54 -2.11 0.57
H -1.13 -2.74 -0.96
H -1.14 1.30 -2.49
H 1.05 -1.01 1.37
H 1.47 0.37 2.36
H -0.11 -0.39 2.53
H -0.61 3.55 2.42
H -1.73 2.24 2.00
H -0.40 1.95 3.15

24
transition state, 36 kcal/mol above the reactant
C 1.45 -0.39 -2.66
C 1.00 -1.06 -1.49
C -0.44 -0.98 -1.17
C -1.04 -2.09 -0.32
C -0.42 0.49 -0.63
S -0.52 1.70 -1.83
C -0.14 0.77 0.68
C 0.21 -0.19 1.76
O -0.17 2.08 1.03
C -0.49 2.41 2.37
H 0.93 -0.68 -3.57
H 2.52 -0.29 -2.79
H 1.68 -1.31 -0.68
H -1.01 -0.89 -2.09
H -1.88 -1.73 0.27
H -0.33 -2.56 0.35
H -1.41 -2.87 -0.98
H 0.92 0.71 -2.52
H 0.48 -1.16 1.37
H 1.07 0.19 2.31
H -0.60 -0.32 2.48
H -0.48 3.50 2.40
H -1.49 2.06 2.63
H 0.23 2.02 3.08

24
product, -6 kcal/mol relative to the reactant
C 1.64 0.04 -1.31
C 0.52 -0.54 -0.47
C -0.80 -0.75 -1.28
C -1.51 -2.09 -1.14
C -1.42 0.40 -0.51
S -2.78 1.24 -0.66
C -0.24 0.49 0.45
C -0.60 -0.07 1.81
O 0.28 1.80 0.50
C 1.34 1.98 1.41
H 1.93 -0.67 -2.08
H 2.52 0.27 -0.72
H 0.85 -1.42 0.07
H -0.69 -0.50 -2.33
H -2.50 -2.04 -1.59
H -1.63 -2.37 -0.09
H -0.94 -2.87 -1.63
H 1.31 0.97 -1.80
H -1.11 -1.02 1.71
H 0.29 -0.23 2.42
H -1.27 0.63 2.32
H 1.79 2.94 1.18
H 0.99 2.00 2.44
H 2.10 1.20 1.31

Changing bonds at start, saddle and product (Å; atoms numbered as listed): S6-H18 1.34, 1.88, 4.26; C1-H18 3.85, 1.23, 1.09; C2-C7 3.23, 3.06, 1.57